[1,5] shift of a group, calculated (gas phase, no zero-point energy; closed-shell steps only)

(reaction energy, barrier; kcal/mol)
CC1=C(C=O)C(F)C=C1 | CC1=CC(F)C=C1C=O | 0.6 ± 0.6 | 47.5 ± 0.6
B/C(C#CC)=C(\Cl)C(C)P | BC(=C=C(C)P)/C(Cl)=C\C | -0.2 ± 0.7 | 54.1 ± 2.1
COCO/C(C)=C(/C)C=N | COCN/C=C(/C)C(C)=O | -21.5 ± 0.7 | 48.4 ± 0.7
NB1CCC1C(F)=C=C=O | NB1CC/C=C(\F)C#CO1 | 32.7 ± 0.7 | 53.5 ± 0.8
C=CC1=NOCN1C | CN1CCC=C1N=O | 11.8 ± 0.6 | 65.4 ± 0.6
O=C(O)C=C=C(O)[SiH2]O | OC#C/C=C(/O)O[SiH2]O | 2.4 ± 0.6 | 30.8 ± 0.6